Lowest calculated barriers found (electronic energies, gas phase; products apart; machine-learned potential, ±0.6 kcal/mol)

From NC(=O)/C(=C\Br)C1CC1
→ N=C(O)/C(=C\Br)C1CC1: Ea = 45 kcal/mol, ΔE = 12 kcal/mol
→ O=C1NC1(CBr)C1CC1: Ea = 69 kcal/mol, ΔE = 28 kcal/mol
→ Br/C=C/C1CC1.N=C=O: Ea = 78 kcal/mol, ΔE = 15 kcal/mol